Computed reactions, easiest found (electronic energies, gas phase; reactants and products apart; closed-shell steps only)

reaction, barrier, reaction energy (kJ/mol)
C#N.C/N=C/CCO >> C=NC(C=N)CCO  170 ± 2  -16 ± 2
C#N.C/N=C/CCO >> C=NC(CCO)N=C  184 ± 2  10 ± 2
C#N.C/N=C/CCO >> C/N=C\N=C/CCO  325 ± 2  -8 ± 2
C#N.C/N=C/CCO >> C/N=C/C(C=N)CO  384 ± 3  -35 ± 2
C/N=C/[SiH3].CNC >> C/N=C/[SiH2]N(C)C.[H][H]  147 ± 2  -35 ± 2
C/N=C/[SiH3].CNC >> C=NC.CN(C)[SiH3]  152 ± 2  -55 ± 2
C/N=C/[SiH3].CNC >> CNC([SiH3])N(C)C  306 ± 2  -53 ± 2
CNC(C)(B(C)C)N(C)CP >> CN/C(C[BH-](C)C)=[N+](/C)CP  161 ± 3  35 ± 3
CNC(C)(B(C)C)N(C)CP >> C.C/N=C(\B(C)C)N(C)CP  308 ± 3  0 ± 3
O=C(O)C/C=N\Cc1ccncc1 >> O=C(O)C/C=[NH+]\[CH-]c1ccncc1  286 ± 4  78 ± 4
O=C(O)C/C=N\Cc1ccncc1 >> O.O=C=C/C=N\Cc1ccncc1  304 ± 4  128 ± 4
O=C(O)C/C=N\Cc1ccncc1 >> C=C1C=CN=CC1.N#CCC(=O)O  313 ± 9  124 ± 4
CC/C(C)=N/ONC[SiH3] >> CCC(C)N=O.N=C[SiH3]  174 ± 3  12 ± 3
COC1=NOC(/N=C/CS)C1 >> CO[C@@]1(N=O)CC=N[C@H]1CS  249 ± 3  69 ± 3
COC1=NOC(/N=C/CS)C1 >> CO[C@@]12C[C@@H](ON1)N2/C=C\S  272 ± 3  152 ± 3
COC1=NOC(/N=C/CS)C1 >> CO/C(C/C=N/C=C/S)=N/O  298 ± 3  50 ± 3
COC1=NOC(/N=C/CS)C1 >> CO[C@@H]1[C@@H]2[C@@H](/N=C/CS)ON21  366 ± 9  206 ± 3
C=C/C=N/C.O >> C=CC(O)NC  183 ± 2  -24 ± 2
C=C/C=N/C.O >> C/N=C/CCO  240 ± 2  -51 ± 2
C=C/C=N/C.O >> C/N=C/C(C)O  245 ± 2  -59 ± 2
C=C/C=N/C.O >> C/N=C/O.C=C  380 ± 2  20 ± 2
C[C@@H]1N(C)C[C@@H]2C[C@@]1(Cl)S2 >> C=C(Cl)C(C)N(C)CC=S  208 ± 9  80 ± 3
C[C@@H]1N(C)C[C@@H]2C[C@@]1(Cl)S2 >> C=CCN(C)C(C)C(=S)Cl  217 ± 3  76 ± 3
C[C@@H]1N(C)C[C@@H]2C[C@@]1(Cl)S2 >> C[C@@H]1N(C)CC=C[C@]1(S)Cl  243 ± 9  -5 ± 3
C[C@@H]1N(C)C[C@@H]2C[C@@]1(Cl)S2 >> C[C@@H]1N(C)C=CC[C@]1(S)Cl  246 ± 9  -31 ± 3
C[C@@H]1N(C)C[C@@H]2C[C@@]1(Cl)S2 >> CN1C[C@@H]2C[C@@](C)(Cl)[C@H]1S2  270 ± 3  -68 ± 3